Calculated start, saddle point and product (gas phase, electronic energies; ±0.6 kcal/mol)

C=NP → C=[NH+][PH-] ([1,2] hydrogen shift)

7
reactant, positions in Å
C -1.027 -0.272 -0.663
N -0.476 0.363 0.291
P 1.130 -0.193 0.714
H -0.560 -1.112 -1.186
H -2.020 0.027 -0.989
H 1.138 0.326 2.027
H 1.817 0.934 0.208

7
transition state, 51.4 kcal/mol above the reactant
C -0.869 -0.195 -0.728
N -0.183 0.247 0.280
P 1.303 -0.483 0.871
H -0.697 -1.184 -1.150
H -1.641 0.434 -1.152
H 1.271 0.290 2.054
H 0.819 0.966 0.229

7
product, 12.9 kcal/mol relative to the reactant
C -0.741 -0.155 -0.802
N 0.075 0.163 0.188
P 1.174 -0.801 1.081
H -0.765 -1.175 -1.150
H -1.361 0.608 -1.236
H 1.580 0.299 1.867
H 0.040 1.136 0.456

Changing bonds at start, saddle and product (Å; atoms numbered as listed): P3–H7 1.41, 1.66, 2.33; N2–H7 2.37, 1.24, 1.01


C=CC(N/C=C/CC#N)SC → CS/C=C/CC(C=N)CC#N ([3,3] sigmatropic shift)

23
reactant, positions in Å
C -1.122 1.807 0.462
C -0.484 0.801 -0.143
N -0.771 -0.550 0.016
C 0.334 -1.506 -0.032
C 1.389 -1.251 1.002
C 1.758 -2.152 1.909
C -0.819 3.243 0.142
C -0.397 3.993 1.331
N -0.076 4.571 2.280
S 1.138 -1.511 -1.661
C -0.285 -1.925 -2.683
H -1.889 1.614 1.202
H 0.296 0.996 -0.871
H -1.385 -0.736 0.796
H -0.102 -2.494 0.125
H 1.839 -0.265 0.991
H 2.512 -1.926 2.648
H 1.319 -3.141 1.931
H -1.689 3.755 -0.275
H -0.023 3.304 -0.600
H -1.077 -1.195 -2.548
H 0.056 -1.910 -3.716
H -0.652 -2.921 -2.444

23
transition state, 39.3 kcal/mol above the reactant
C -0.865 1.369 0.794
C -0.704 1.003 -0.529
N -1.046 -0.158 -1.071
C 0.674 -1.492 -0.536
C 1.391 -0.665 0.332
C 0.866 -0.231 1.520
C -0.517 2.758 1.262
C 0.051 2.762 2.612
N 0.497 2.735 3.679
S 1.392 -1.994 -2.034
C -0.051 -2.712 -2.830
H -1.540 0.801 1.422
H -0.091 1.648 -1.156
H -1.638 -0.662 -0.408
H -0.106 -2.130 -0.140
H 2.279 -0.179 -0.056
H 1.412 0.441 2.165
H 0.028 -0.750 1.964
H -1.397 3.404 1.276
H 0.207 3.213 0.585
H -0.821 -1.950 -2.910
H 0.262 -3.041 -3.817
H -0.413 -3.569 -2.266

23
product, -7.5 kcal/mol relative to the reactant
C -1.002 0.947 1.163
C -1.857 0.739 -0.058
N -3.118 0.575 -0.092
C 1.016 -1.347 -0.610
C 1.005 -0.365 0.296
C -0.042 -0.242 1.363
C -0.257 2.285 1.028
C 0.642 2.522 2.156
N 1.344 2.669 3.062
S 2.306 -1.576 -1.766
C 1.402 -2.446 -3.060
H -1.658 1.004 2.034
H -1.325 0.713 -1.009
H -3.507 0.616 0.852
H 0.234 -2.100 -0.619
H 1.802 0.371 0.285
H 0.441 -0.126 2.336
H -0.635 -1.156 1.403
H -0.968 3.108 0.971
H 0.332 2.298 0.110
H 0.648 -1.807 -3.511
H 2.132 -2.729 -3.814
H 0.941 -3.346 -2.661

Changing bonds at start, saddle and product (Å; atoms numbered as listed): N3–C4 1.46, 2.24, 4.59; C1–C6 5.11, 2.47, 1.54


S=C1[C@@H]2C[C@@H]2N1C#CCl → S=C=CC/C=N\C#CCl

13
reactant, positions in Å
S -0.296 -2.685 -0.963
C -0.464 -1.272 -0.210
C -1.551 -0.254 -0.009
C -1.053 1.068 -0.587
C -0.530 0.591 0.720
N 0.451 -0.475 0.489
C 1.780 -0.366 0.312
C 2.974 -0.271 0.187
Cl 4.597 -0.156 0.030
H -2.583 -0.446 0.225
H -1.775 1.871 -0.548
H -0.405 1.054 -1.452
H -0.594 1.089 1.673

13
transition state, 35.7 kcal/mol above the reactant
S -0.683 -2.956 -0.049
C -0.646 -1.374 -0.076
C -1.348 -0.248 -0.465
C -0.737 1.105 -0.160
C -0.356 0.426 1.080
N 0.634 -0.504 0.981
C 1.694 -0.207 0.187
C 2.686 -0.037 -0.477
Cl 4.046 0.204 -1.360
H -2.339 -0.348 -0.888
H -1.500 1.869 -0.064
H 0.092 1.409 -0.792
H -0.992 0.408 1.952

13
product, -7.0 kcal/mol relative to the reactant
S -0.922 -3.110 -0.292
C -1.288 -1.619 -0.539
C -1.573 -0.350 -0.726
C -0.772 0.772 -0.097
C -0.194 0.345 1.216
N 1.035 0.090 1.468
C 1.960 0.213 0.495
C 2.884 0.266 -0.280
Cl 4.127 0.334 -1.343
H -2.399 -0.109 -1.382
H -1.442 1.615 0.076
H 0.024 1.101 -0.767
H -0.888 0.202 2.039

Bond lengths, start to saddle to product (Å; atoms in order): C2–N6 1.40, 1.87, 3.51; C3–C5 1.51, 1.96, 2.48